Computed reactions, easiest found (gas phase, electronic energies; products apart)

**C=C1C/C1=C/C(C)Cl**
1. C/C=C/C1=C(CCl)C1; barrier 37.9 ± 0.6 kcal/mol, ΔE = +1.2 ± 0.6 kcal/mol  ([1,5] shift of a group)
2. CC1=C(/C=C(\C)Cl)C1; barrier 45.4 ± 0.6 kcal/mol, ΔE = -2.8 ± 0.6 kcal/mol  ([1,5] hydrogen shift)
3. CC1=C(/C=C(/C)Cl)C1; barrier 47.0 ± 0.6 kcal/mol, ΔE = -2.7 ± 0.6 kcal/mol  ([1,5] hydrogen shift)
4. C=C1C[C@@]12C[C@H](Cl)C2; barrier 76.7 ± 2.1 kcal/mol, ΔE = -1.7 ± 0.6 kcal/mol
5. CCC1=C(/C=C/Cl)C1; barrier 77.0 ± 0.6 kcal/mol, ΔE = +1.6 ± 0.6 kcal/mol  ([1,5] shift of a group)


**CC1=NCC(F)=C1C**
1. CC1=C(C)C(F)C=N1; barrier 37.4 ± 0.6 kcal/mol, ΔE = +8.3 ± 0.6 kcal/mol  ([1,5] hydrogen shift)
2. Cc1[nH]cc(F)c1C; barrier 39.1 ± 0.6 kcal/mol, ΔE = -6.7 ± 0.6 kcal/mol  ([1,5] hydrogen shift)
3. C=C1NCC(F)=C1C; barrier 72.1 ± 0.6 kcal/mol, ΔE = +7.8 ± 0.6 kcal/mol  ([1,3] hydrogen shift)
4. C=C=NC/C(F)=C/C; barrier 106.5 ± 0.6 kcal/mol, ΔE = +34.6 ± 0.6 kcal/mol
5. [C-]#[N+]CC(F)=C(C)C; barrier 133.8 ± 0.7 kcal/mol, ΔE = +26.6 ± 0.6 kcal/mol


**O[C@H]1C[C@@H](F)C=CO1**
1. O=CCC(F)CC=O; barrier 40.6 ± 0.6 kcal/mol, ΔE = +4.0 ± 0.6 kcal/mol
2. O=CCC(F)/C=C\O; barrier 51.5 ± 0.6 kcal/mol, ΔE = +11.2 ± 0.6 kcal/mol
3. F.OC1C=CC=CO1; barrier 59.0 ± 0.6 kcal/mol, ΔE = +12.1 ± 0.6 kcal/mol  (loss of hydrogen fluoride)
4. FC1C=COC=C1.O; barrier 72.3 ± 0.6 kcal/mol, ΔE = +15.5 ± 0.6 kcal/mol  (loss of water)
5. O=CCC(F)/C=C/O; barrier 74.1 ± 0.6 kcal/mol, ΔE = +12.3 ± 0.6 kcal/mol
6. CC(F)/C=C\OC=O; barrier 89.5 ± 0.6 kcal/mol, ΔE = +2.3 ± 0.6 kcal/mol